Loss of methane, calculated reaction energy and barrier (gas phase, no zero-point energy; reactants and products apart; closed-shell steps only)

reaction energy, barrier in kJ/mol
C[BH2-][OH+]/C=C/C(C)=O | BO/C=C/C(C)=O.C | -106 ± 2 | 111 ± 2
CC(N)=O.CN(C)C | C.CN(C)C.N=C=O | 56 ± 2 | 266 ± 2
CSC1=C(N)CC(C)(F)C1 | C.CC1(F)CC(=N)C(=S)C1 | 68 ± 3 | 268 ± 9
CC(=O)[SiH](CF)CCS | C.O=C1SCC[SiH]1CF | -10 ± 3 | 268 ± 3
C=C(CCN)[SiH](C)O | C.C=C(CCN)[SiH]=O | 169 ± 2 | 279 ± 2
CCOCC(C)(O)SC | C.CCOCC(=O)SC | 14 ± 3 | 363 ± 3
C=C1CC(C)(O)CN1 | C.C=C1CC(=O)CN1 | 46 ± 2 | 372 ± 3
CN1CC(C)(N)CC1(S)S | C.CN1CC(=N)CC1(S)S | 70 ± 3 | 380 ± 9
CC[C@@H](C)C[C@@H](C)N | C.CC/C=C/C(C)N | 81 ± 2 | 398 ± 9
CC[C@@H](OC)O[C@@H](C)F | C.CCC(=O)OC(C)F | -68 ± 3 | 412 ± 3
CC1(C)NC1C=O | C.CC1=NC1C=O | 105 ± 2 | 437 ± 2
CC[C@@H](C)C[C@@H](C)N | C.CCC(C)/C=C/N | 73 ± 2 | 455 ± 2
CC[C@@H](N)C#CO[C@@H](C)CC | C.C/C=C/OC#CC(N)CC | 103 ± 3 | 515 ± 3